[4+2] cycloaddition, calculated (electronic energies, gas phase; relative to separate molecules; from a machine-learned potential, ±4 kJ/mol)

(barrier, reaction energy; kJ/mol)
- C=CC(=O)CSC.Nc1ccccc1 → CSCC(=O)[C@H]1C[C@@H]2C=C[C@H]1C(N)=C2: 139, 2
- CC(=O)/C=C/CF.c1c[nH]cn1 → CC1=C[C@H](CF)[C@@H]2N=CN[C@@H]2O1: 101, -45
- C=CC(=O)CC.c1ccncc1 → CCC(=O)[C@H]1C[C@@H]2C=C[C@H]1N=C2: 112, -21
- C=CC(=O)CS.C=COC → COC1CC=C(CS)OC1: 122, -102
- C=CC(=C)OC.C=CC(=O)CC(F)F → COC1=CCC(C(=O)CC(F)F)CC1: 66, -183
- C1=CCC=C1.C=CC/C=C/C(C)=O → C=CC[C@H]1[C@H](C(C)=O)[C@@H]2C=C[C@H]1C2: 59, -110